Easiest reactions found, calculated (gas phase, electronic energies; products apart; machine-learned potential, ±2 kJ/mol)

Reactant: NSN(O)C(N)=C=O
Product: N/C([O-])=C(/N)[N+](O)=S
Reaction energy: -202 kJ/mol
Barrier: 71 kJ/mol

Reactant: NSN(O)C(N)=C=O
Product: NS/N=C(\N)C(=O)O
Reaction energy: -336 kJ/mol
Barrier: 90 kJ/mol

Reactant: NSN(O)C(N)=C=O
Product: NC1=C(O)NSN1O
Reaction energy: -65 kJ/mol
Barrier: 185 kJ/mol

Reactant: NSN(O)C(N)=C=O
Product: NC#CO.NSN=O
Reaction energy: 166 kJ/mol
Barrier: 202 kJ/mol

Reactant: NSN(O)C(N)=C=O
Product: NC1C(=O)NSN1O
Reaction energy: -140 kJ/mol
Barrier: 216 kJ/mol

Reactant: NSN(O)C(N)=C=O
Product: NSN1OC(=O)C1N
Reaction energy: -103 kJ/mol
Barrier: 222 kJ/mol